[R]C1=CC(=O)C=CC1=O with phosphaethene ([4+2] cycloaddition): computed barriers against R (electronic energies, gas phase; relative to separate molecules; lowest routes found; ±0.9 kcal/mol)

R = methylsulfinyl: C=P.CS(=O)C1=CC(=O)C=CC1=O → CS(=O)C1=C2C=CC(=O)C1PCO2

| R | barrier (kcal/mol) | reaction energy (kcal/mol) |
|---|---|---|
| mercapto | 36.1 | 23.6 |
| ethyl | 37.2 | 26.4 |
| methylsulfinyl | 35.7 | 23.1 |
| difluoromethyl | 37.5 | 26.4 |
| ethynyl | 32.9 | 21.1 |
| methyl | 37.8 | 24.3 |